Computed reactions, easiest found (gas phase, electronic energies; reactants and products apart; closed-shell steps only; from a machine-learned potential)

Start: CCCCC1CCCO1
  CCC/C=C/CCCO   activation energy 69.1 ± 0.4 kcal/mol, energy change 11.0 ± 0.4 kcal/mol
  CCCC/C=C/CCO   activation energy 82.7 ± 0.4 kcal/mol, energy change 11.0 ± 0.4 kcal/mol
  C=CCC.CCCC=O   activation energy 97.8 ± 0.4 kcal/mol, energy change 22.6 ± 0.4 kcal/mol

---

Start: C=C(O)C(O)(O)C(C)(N)C=O
  C=C(O)C(=O)C(C)(N)C=O.O   activation energy 47.5 ± 0.8 kcal/mol, energy change 13.2 ± 0.8 kcal/mol  (loss of water)
  C=C(O)C(O)(O)C(C)=N.[CH]O   activation energy 78.6 ± 0.8 kcal/mol, energy change 86.7 ± 0.8 kcal/mol

---

Start: C1=CCCNN=1.FC1=C(Cl)N(Br)N1
  F[C@]12NN(Br)[C@@]1(Cl)N2C1=CCCN1   activation energy 35.3 ± 0.9 kcal/mol, energy change -63.0 ± 0.9 kcal/mol

---

Start: C[C@H]1C=C(O)[C@@H](C)CN1
  C[C@H]1CC(=O)[C@@H](C)CN1   activation energy 60.5 ± 0.7 kcal/mol, energy change -9.3 ± 0.6 kcal/mol  ([1,3] hydrogen shift)
  C[C@H]1C=C([O-])[C@@H](C)C[NH2+]1   activation energy 77.8 ± 0.6 kcal/mol, energy change 34.2 ± 0.6 kcal/mol  ([1,5] hydrogen shift)
  C=NC(C)C/C(O)=C/C   activation energy 84.8 ± 2.1 kcal/mol, energy change 12.7 ± 0.6 kcal/mol
  CCCNC(C)C=C=O   activation energy 90.9 ± 0.6 kcal/mol, energy change 16.1 ± 0.6 kcal/mol
  CC1=C=CC(C)NC1.O   activation energy 95.5 ± 0.7 kcal/mol, energy change 53.3 ± 0.6 kcal/mol  (loss of water)